Computed barriers and reaction energies (electronic energies, gas phase; products apart; machine-learned potential, ±2 kJ/mol)

C#CC[C:1]1([SH:2])N[O:3]1>>C#CC[C:1](N[OH:3])=[S:2]
broken C1-O3, S2-H4; formed O3-H4
activation energy 156 kJ/mol; reaction energy -101 kJ/mol

S[C:3]1([CH2:2]C#[CH:1])[NH:4][O:5]1>>S[C:3]([NH:4][CH:1]=C=[CH2:2])=[O:5]
broken C2-C3, N4-O5; formed C1-N4
activation energy 165 kJ/mol; reaction energy -271 kJ/mol

S[C:3]1([CH2:2]C#[CH:1])[NH:4][O:5]1>>S[C:3](=[NH:4])[O:5][CH:1]=C=[CH2:2]
broken C2-C3, N4-O5; formed C1-O5
activation energy 192 kJ/mol; reaction energy -180 kJ/mol

C(#[CH:1])[CH2:2][C:3]1([SH:4])NO1>>C(=[CH2:1])=[CH2:2].N1O[C:3]1=[S:4]
broken C2-C3, S4-H5; formed C1-H5
activation energy 196 kJ/mol; reaction energy 78 kJ/mol